Calculated reactions (electronic energies, gas phase; closed-shell steps only; from a machine-learned potential, ±4 kJ/mol)

CS(=O)([CH:1](C#N)COC(F)(F)F)=[O:2] → CS(=O)(=[C:1](C#N)COC(F)(F)F)[OH:2] ([1,3] hydrogen shift): broken C1–H3; formed O2–H3; activation energy 232 kJ/mol

N#CC(COC(F)(F)F)S(=O)([CH3:1])=[O:2] → N#CC(COC(F)(F)F)S(=O)(=[CH2:1])[OH:2] ([1,3] hydrogen shift): broken C1–H3; formed O2–H3; activation energy 277 kJ/mol